Easiest reactions found, calculated (gas phase, no zero-point energy; products apart; closed-shell steps only)

product, barrier, reaction energy (kJ/mol)

CN(CN)C(N=O)C(C)(C)N
CN(CN)/C(=N/O)C(C)(C)N	269 ± 4	-77 ± 3  ([1,3] hydrogen shift)
C=NC(N=O)C(C)(C)N.CN	346 ± 3	69 ± 3  (loss of methylamine)


OC#C/C(CS)=N\SC(S)S
OC=C=C(CS)[N-][S+]1SC1S	194 ± 3	44 ± 3


OCC1=C[C@H]([C@@H]2CO2)C1
C=C(/C=C/C1CO1)CO	144 ± 2	-42 ± 2  (ring opening)
O=CCC1C=C(CO)C1	247 ± 8	-93 ± 2
O=CCC1(CO)C=CC1	258 ± 2	-92 ± 2
OC/C=C1/C=C(CO)C1	265 ± 2	-53 ± 2
C=C1C=C(C2CO2)C1.O	355 ± 2	36 ± 2  (loss of water)


CN(C)C1=CC(Cl)C1
C=C(/C=C/Cl)N(C)C	141 ± 2	-7 ± 2  (ring opening)


COC(=S)/C(F)=N\PN
COP(N)/N=C(/F)C=S	182 ± 3	-45 ± 3
COC1=C(F)NP(N)S1	204 ± 3	-39 ± 3


NC(=O)C1=CCC1
C=CC(=C)C(N)=O	144 ± 2	-33 ± 2  (ring opening)
N=C(O)C1=CCC1	189 ± 2	41 ± 2  ([1,3] hydrogen shift)
N/C(O)=C1\C=CC1	317 ± 2	105 ± 2  ([1,5] hydrogen shift)
C1=CCC1.N=C=O	328 ± 2	81 ± 2  (loss of isocyanic acid)